Partners for C=CCCl: lowest computed barriers found (electronic energies, gas phase; relative to separate molecules; products apart, ions in contact; closed-shell steps only; machine-learned potential, ±0.5 kcal/mol)

water: C=CCO.Cl, barrier 48.8 kcal/mol, ΔE +6.6 kcal/mol
nitrone: CN1CCC(CCl)O1, barrier 12.8 kcal/mol, ΔE -34.4 kcal/mol
hydrazine: C=CC[NH2+]N.[Cl-], barrier 24.5 kcal/mol, ΔE -12.6 kcal/mol
formaldehyde oxide: ClCC1CCOO1, barrier -1.9 kcal/mol, ΔE -68.0 kcal/mol
methanethiol: CSC(C)CCl, barrier 43.6 kcal/mol, ΔE -26.1 kcal/mol
phosphoric acid: C=CCO[P+](O)(O)O.[Cl-], barrier 19.5 kcal/mol, ΔE -3.1 kcal/mol
hydrogen peroxide: CC(CCl)OO, barrier 42.7 kcal/mol, ΔE -22.8 kcal/mol
acetic acid: CC(=O)OC(C)CCl, barrier 33.8 kcal/mol, ΔE -18.7 kcal/mol
formonitrile oxide: ClCC1CC=NO1, barrier 11.5 kcal/mol, ΔE -48.0 kcal/mol
methyl vinyl ether: COCCC/C=C/Cl, barrier 37.7 kcal/mol, ΔE -21.5 kcal/mol
hydrogen cyanide: N=CC/C=C\Cl, barrier 35.9 kcal/mol, ΔE -9.9 kcal/mol
hydrogen bromide: CC(Br)CCl, barrier 33.1 kcal/mol, ΔE -24.1 kcal/mol
hydrogen chloride: CC(Cl)CCl, barrier 37.8 kcal/mol, ΔE -21.9 kcal/mol
formic acid: CC(CCl)OC=O, barrier 33.7 kcal/mol, ΔE -18.7 kcal/mol
nitric acid: ON1OCC(CCl)O1, barrier 28.0 kcal/mol, ΔE -10.6 kcal/mol
phosphaethene: CPC/C=C\Cl, barrier 18.3 kcal/mol, ΔE -31.8 kcal/mol